Calculated reactions (electronic energies, gas phase; relative to separate molecules; closed-shell steps only; from a machine-learned potential)

From CC1=C(CO)CNC=C1
- CC1=CC=NCC1CO: barrier 48.0 ± 0.7 kcal/mol  ([1,5] hydrogen shift)
- C=C(CO)/C(C)=C\C=N: barrier 53.3 ± 0.6 kcal/mol  (ring opening)
- CC1=CCNC=C1CO: barrier 55.6 ± 0.7 kcal/mol  ([1,5] hydrogen shift)
- C=N/C=C\C(C)=C\CO: barrier 101.9 ± 2.1 kcal/mol


From COC(=O)OCS(C)(=O)=O.[CH2-][S+](C)C
- COC(=O)OC=S(C)(=O)[O-].C[S+](C)C: barrier 11.8 ± 1.0 kcal/mol  (hydrogen transfer between molecules)


From C=CONC
- C=N.CC=O: barrier 30.3 ± 0.4 kcal/mol  (loss of acetaldehyde)
- NCCC=O: barrier 69.6 ± 0.3 kcal/mol
- C=NOCC: barrier 70.4 ± 0.4 kcal/mol


From CCC#C/N=N\C(Cl)CCN
- CCC(Cl)=C=N/N=C/CCN: barrier 37.5 ± 0.8 kcal/mol  ([1,5] shift of a group)
- C#CCC.N#[N+][C-](Cl)CCN: barrier 47.8 ± 0.8 kcal/mol
- CCC#C[N-]N1[NH2+]CCC1Cl: barrier 48.1 ± 0.8 kcal/mol  (ring closure (ring of 5))
- C=CN.CCC#CN/N=C/Cl: barrier 49.0 ± 0.8 kcal/mol
- CCC#C[NH+]1N=CCCN1.[Cl-]: barrier 59.0 ± 2.1 kcal/mol  (loss of chloride)
- CCC=C=NN1[C@H](CN)[C@@H]1Cl: barrier 64.4 ± 2.1 kcal/mol
- NCCC(Cl)NN=C=C1CC1: barrier 83.2 ± 0.8 kcal/mol


From C/C=C(\C=O)SC#N
- C=C/C(=C\O)SC#N: barrier 31.1 ± 0.6 kcal/mol  ([1,5] hydrogen shift)
- C=C/C(=C\[O-])[S+]=C=N: barrier 49.2 ± 0.6 kcal/mol  ([1,6] hydrogen shift)
- CC#CC=O.N=C=S: barrier 54.5 ± 0.6 kcal/mol
- C/C=C(\C=O)N=C=S: barrier 62.7 ± 2.1 kcal/mol  ([1,3] shift of a group)
- CC=C=CON=C=S: barrier 79.1 ± 0.6 kcal/mol  ([3,3] sigmatropic shift)


From CC(=C=O)CP.O=CC(=O)C=O
- C/C(=C/P)C(=O)C(O)(C=O)C=O: barrier 23.0 ± 0.8 kcal/mol  (addition)
- C=C(CP)C(=O)C(O)C(=O)C=O: barrier 28.6 ± 0.8 kcal/mol  (addition)


From BCO/C(C)=C(\C)N
- BCOC(=C)C(C)=N.[H][H]: barrier 66.5 ± 0.6 kcal/mol  (loss of hydrogen)


From C[C@@]1(CN)C[C@@H]1NF
- CC(F)(CN)CC=N: barrier 28.1 ± 0.6 kcal/mol
- C=C(CN)CC=N.F: barrier 31.3 ± 0.7 kcal/mol  (loss of hydrogen fluoride)
- CC(C=N)(CN)CF: barrier 39.5 ± 0.6 kcal/mol
- C[C@@]1(CN)CN[C@@H]1F: barrier 42.2 ± 0.6 kcal/mol
- CC1(CN)CC1=N.F: barrier 58.1 ± 0.6 kcal/mol  (loss of hydrogen fluoride)
- C[C@@]1([C@H](N)F)C[C@@H]1N: barrier 61.7 ± 0.6 kcal/mol
- CC(C)(/C=N/F)CN: barrier 67.3 ± 0.6 kcal/mol
- CC(CN)C/C=N/F: barrier 83.4 ± 0.6 kcal/mol


From C=NC(O)/C=C/PCl
- C#N.O/C=C/CPCl: barrier 44.1 ± 0.6 kcal/mol  (loss of hydrogen cyanide)
- C=N.O=C/C=C/PCl: barrier 45.1 ± 0.6 kcal/mol
- C=NC(O)C/C=P/Cl: barrier 49.2 ± 0.6 kcal/mol  ([1,3] hydrogen shift)
- CN1[C@@H](O)[C@@H]1/C=P/Cl: barrier 50.2 ± 0.6 kcal/mol
- C=N/C(O)=C\C=P.Cl: barrier 61.5 ± 0.6 kcal/mol  (loss of hydrogen chloride)
- C=N[C@@H]1O[C@H]1CPCl: barrier 67.7 ± 0.6 kcal/mol
- C=N/C=C/C=P/Cl.O: barrier 70.8 ± 0.6 kcal/mol  (loss of water)
- OC1=NCC(PCl)C1: barrier 80.2 ± 0.6 kcal/mol


From C/C(CCl)=C(\C)CCN
- C=C(C)/C(C)=C/CN.Cl: barrier 41.7 ± 0.6 kcal/mol  (loss of hydrogen chloride)
- C=C(C)C(=C)CCN.Cl: barrier 50.6 ± 0.6 kcal/mol  (loss of hydrogen chloride)
- C=C(C)C(C)CCl.C=N: barrier 53.1 ± 0.6 kcal/mol
- C=C/C(C)=C(/C)CCl.N: barrier 69.7 ± 0.6 kcal/mol  (loss of ammonia)
- C[C@@H](CCl)[C@]1(C)CCN1: barrier 75.6 ± 0.6 kcal/mol
- C[C@@H]1CCN[C@]1(C)CCl: barrier 77.1 ± 2.1 kcal/mol
- C=N.CC(C)=C(C)CCl: barrier 103.5 ± 0.7 kcal/mol


From CC=C=N/C(=C\C(C)N)CC
- C=C/[C-]=N\C(=C/C(C)[NH3+])CC: barrier 69.5 ± 0.8 kcal/mol  ([1,8] hydrogen shift)
- C=C/C=N\C(=C/C(C)N)CC: barrier 79.6 ± 0.8 kcal/mol  ([1,3] hydrogen shift)
- C=C(CC)N=C=CC.CC=N: barrier 87.3 ± 0.8 kcal/mol


From CC(C)(O)C(N)(O)S
- CC(C)(O)C([NH3+])(O)[S-]: barrier 31.3 ± 0.6 kcal/mol  ([1,3] hydrogen shift)
- CC(C)(O)C(N)=S.O: barrier 31.5 ± 0.6 kcal/mol  (loss of water)
- CC(C)(O)C(=O)S.N: barrier 41.2 ± 0.6 kcal/mol  (loss of ammonia)
- CC(C)(O)C(=N)S.O: barrier 57.4 ± 0.6 kcal/mol  (loss of water)